Lowest calculated barriers found (gas phase, electronic energies; products apart; closed-shell steps only; machine-learned potential, ±0.03 eV)

Reactant: CO[C@@H](CO)O[C@H](C)Cl
Product: COC(CO)OCCCl
Barrier: 2.70 eV
Reaction energy: 0.27 eV

Reactant: CO[C@@H](CO)O[C@H](C)Cl
Product: CC(O)Cl.CO/C=C/O
Barrier: 2.79 eV
Reaction energy: 0.98 eV

Reactant: CO[C@@H](CO)O[C@H](C)Cl
Product: C=C(OC)OC(C)Cl.O
Barrier: 3.35 eV
Reaction energy: 0.45 eV